Isomers, calculated energies in kcal/mol (gas phase, no zero-point energy; best shapes found; ±0.6 kcal/mol)

CC1=CN(ON)C=CC1[SiH3] < C\C=C([SiH3])/C=C\C=N\ON < C[C@@H]1C([SiH3])=C[C@H]2[C@@H]1N2ON
0, 6, 13

---

C#C[C@@](C)(Cl)[C@H](CN)/N=C/Br < C#C[C@@](C)(Cl)[C@@H]1CNN1CBr < C#CC(C)(Cl)C1[CH-]N[NH+]1CBr
0, 25, 103

---

C/C=N/c1ccco1 < C1=CC2CCN=C2O1 < C=C/N=C1\CC=CO1 < c1coc(N2CC2)c1 < C#C/C=C(\O)N1CC1
0, 5, 13, 23, 54

---

C/C=N/C(C=O)=N\C < C/C=N\C(C=O)=N/C < C=N/C(C=O)=N\CC < C=NC(=C\O)/N=C/C < C=[NH+]C(=C\[O-])/N=C\C < C=N[C-]1C(O)/[N+]1=C/C
0, 1, 5, 7, 17, 64

---

CC1=NCCCC1C=O < CC1=NCCC/C1=C/O < C[C@@]12N=CCC[C@@H]1CO2 < C=CC/N=C(C)\C=C/O < C=C=NCCC/C=C/O
0, 4, 15, 28, 36

---

CC1CCOCN1N < C=CC(C)N(N)CO < C[C@@H]1NN(CO)[C@H]1C < C=CC(C)N([NH3+])[CH-]O
0, 12, 16, 85